Calculated relative energies of isomers, eV (gas phase, electronic energies; best shapes found; ±0.02 eV)

isomer,energy
C/C=N/C(O)C(C)C,0.00
CC(C)/C=N/C(C)O,0.01
CC(C)=CNC(C)O,0.06
CC(C)CN1OC1C,1.89

---

isomer,energy
CC(O)C(=N)NC=O,0.00
CC(O)C(=N)/C=[NH+]/[O-],2.55
C[C@H](O)C(=N)[C@H]1NO1,2.98